Calculated reactions, lowest barriers found (electronic energies, gas phase; from a machine-learned potential, ±2 kJ/mol)

Reactions of C[C@]1(N=O)C[C@H]1O
  C/C(CC=O)=N/O   ΔE -136 kJ/mol   Ea = 18 kJ/mol
  C/C(CC=O)=N\O   ΔE -135 kJ/mol   Ea = 161 kJ/mol
  CC1(C=O)CN1O   ΔE -35 kJ/mol   Ea = 170 kJ/mol